Computed reactions, easiest found (gas phase, no zero-point energy; products apart; closed-shell steps only; machine-learned potential)

Start: ClC[C@@H]1CC[C@H]1Cl
* Cl.ClCC1=CCC1, Ea = 62 ± 1 kcal/mol; ΔE = 24 ± 1 kcal/mol
* Cl.ClCC1C=CC1, Ea = 63 ± 1 kcal/mol; ΔE = 25 ± 1 kcal/mol
* Cl[C@@H]1CCC[C@H]1Cl, Ea = 68 ± 1 kcal/mol; ΔE = -17 ± 1 kcal/mol

Start: C[C@@](O)(C=O)[C@@H]1CCS[SiH2]1
* C[C@@]1([C@@H]2CCS[SiH2]2)O[C@@H]1O, Ea = 57 ± 1 kcal/mol; ΔE = 16 ± 1 kcal/mol
* C/C(C=O)=C1\CCS[SiH2]1.O, Ea = 67 ± 1 kcal/mol; ΔE = 9 ± 1 kcal/mol
* C=C(C=O)C1CCS[SiH2]1.O, Ea = 72 ± 1 kcal/mol; ΔE = 11 ± 1 kcal/mol
* C=C[C@H]([SiH2]S)[C@](C)(O)C=O, Ea = 75 ± 1 kcal/mol; ΔE = 18 ± 1 kcal/mol
* C1C[SiH2]SC1.CC(=O)C=O, Ea = 88 ± 1 kcal/mol; ΔE = 16 ± 1 kcal/mol

Start: C[C@@H]1[Si@@H](C)[C@]1(C)F
* C=CC(C)(F)[SiH2]C, Ea = 42 ± 1 kcal/mol; ΔE = -10 ± 1 kcal/mol
* C=[SiH][C@@H](C)[C@@H](C)F, Ea = 66 ± 2 kcal/mol; ΔE = 7 ± 1 kcal/mol

Start: C#CC(=C)C(CC)CN
* C#C/C(C)=C\CC.C=N, Ea = 50 ± 1 kcal/mol; ΔE = 20 ± 1 kcal/mol
* C=C1NCC(CC)C1=C, Ea = 77 ± 1 kcal/mol; ΔE = -30 ± 1 kcal/mol

Start: CC[C@@](O)(OC)[C@](C)(N)C=N
* C/C(N)=C\N.CCC(=O)OC, Ea = 36 ± 1 kcal/mol; ΔE = -1 ± 1 kcal/mol
* CCC(=O)C(C)(N)C=N.CO, Ea = 46 ± 1 kcal/mol; ΔE = 10 ± 1 kcal/mol
* CC(N)C=N.CCC(=O)OC, Ea = 79 ± 1 kcal/mol; ΔE = -2 ± 1 kcal/mol
* C=C(N)C(O)(CC)OC.C=N, Ea = 90 ± 2 kcal/mol; ΔE = 25 ± 1 kcal/mol
* C#N.CC[C@@](O)(OC)[C@H](C)N, Ea = 99 ± 1 kcal/mol; ΔE = 7 ± 1 kcal/mol

Start: C=C(C)C(C)C1CCC1
* C=C.C=CC(C)C(=C)C, Ea = 69 ± 2 kcal/mol; ΔE = 23 ± 1 kcal/mol
* C=C(C)C(C)C(=C)CC, Ea = 83 ± 2 kcal/mol; ΔE = -5 ± 1 kcal/mol
* C[C@@H]1C[C@H]2C[C@H](C2)[C@@H]1C, Ea = 107 ± 1 kcal/mol; ΔE = -13 ± 1 kcal/mol

Start: C[CH+]C/C=C\C(=O)O
* CC1C=CC(=[OH+])OC1, Ea = 16 ± 1 kcal/mol; ΔE = -33 ± 1 kcal/mol

Start: C=C(CC)C(Cl)C1CC1
* C=CCC(Cl)C(=C)CC, Ea = 72 ± 2 kcal/mol; ΔE = -4 ± 1 kcal/mol
* C=C(C)C(Cl)C(=C)CC, Ea = 76 ± 2 kcal/mol; ΔE = -6 ± 1 kcal/mol
* C=C(CC)/C(Cl)=C\CC, Ea = 79 ± 2 kcal/mol; ΔE = -8 ± 1 kcal/mol
* C#CCC.ClCC1CC1, Ea = 119 ± 1 kcal/mol; ΔE = 38 ± 1 kcal/mol

Start: C/C=C(\[SiH3])CCC
* C=C.C=C([SiH3])CC, Ea = 59 ± 1 kcal/mol; ΔE = 27 ± 1 kcal/mol

Start: CC1(N)CNC(=O)C1
* CC1(N)CN=C(O)C1, Ea = 52 ± 1 kcal/mol; ΔE = 12 ± 1 kcal/mol
* C=C(O)NCC(C)=N, Ea = 60 ± 1 kcal/mol; ΔE = 34 ± 1 kcal/mol
* CC1=CC(=O)NC1.N, Ea = 61 ± 1 kcal/mol; ΔE = 12 ± 1 kcal/mol
* CC1=CNC(=O)C1.N, Ea = 70 ± 1 kcal/mol; ΔE = 14 ± 1 kcal/mol
* CC1(CN)CC(=O)N1, Ea = 72 ± 1 kcal/mol; ΔE = 18 ± 1 kcal/mol
* C=C(N)CNC(=C)O, Ea = 74 ± 1 kcal/mol; ΔE = 39 ± 1 kcal/mol
* C[C@@]12CN[C@@](O)(C1)N2, Ea = 83 ± 1 kcal/mol; ΔE = 40 ± 1 kcal/mol
* CC(=N)CNC(C)=O, Ea = 97 ± 1 kcal/mol; ΔE = 7 ± 1 kcal/mol
* CNC(=O)CC(C)=N, Ea = 99 ± 1 kcal/mol; ΔE = 10 ± 1 kcal/mol

Start: C/N=C(\NC)C(=S)CN
* C=[NH+]/C(NC)=C(\[S-])CN, Ea = 55 ± 1 kcal/mol; ΔE = 13 ± 1 kcal/mol
* C/N=C(NC)/C(S)=C\N, Ea = 55 ± 1 kcal/mol; ΔE = -7 ± 1 kcal/mol
* C.C=NC(=N)C(=S)CN, Ea = 78 ± 1 kcal/mol; ΔE = 15 ± 1 kcal/mol

Start: CC1(C)CC12C=CC=[O+]2
* C=C(C)CC1=[O+]C=CC1, Ea = 71 ± 1 kcal/mol; ΔE = 7 ± 1 kcal/mol